Loss of hydrogen chloride, calculated (electronic energies, gas phase; products apart; closed-shell steps only; from a machine-learned potential, ±0.6 kcal/mol)

barrier, reaction energy in kcal/mol
C=C[C@]1(C)C=NC[C@@H]1Cl | C=CC1(C)C=CN=C1.Cl | 57 | 17
CC(O)(CP)C(=O)Cl | CC1(O)CPC1=O.Cl | 54 | 18
CC1=CC(Cl)NSP1 | CC1=PSNC=C1.Cl | 19 | 10
Cl[C@@H]1[C@@H]2C[C@H]12 | C1=CC=C1.Cl | 56 | 40
CC(Cl)(C#CO)/N=C/N | CC(=C=C=O)/N=C/N.Cl | 20 | -10
C[C@H]1COC2(CC2)C[C@]1(C)Cl | CC1=CC2(CC2)OCC1C.Cl | 54 | 19